Loss of isocyanic acid, calculated reaction energy (electronic energies, gas phase; products apart; closed-shell steps only; ±0.7 kcal/mol)

(reaction energy; kcal/mol)
- N=C(O)C(N=C=O)OCBr → N=C=O.O[C]/N=C/OCBr: +55.3
- N=C(O)OC=S → N=C=O.OC=S: -7.1
- CC(C)(OCNN)C(N)=O → CC(C)OCNN.N=C=O: +20.5
- CC(CCC=O)(N=O)C(N)=O → C/C(CCC=O)=N\O.N=C=O: -1.9
- N=C(O)OC=S → N=C=O.O=CS: -8.1